Computed reactions, easiest found (gas phase, no zero-point energy; relative to separate molecules; products apart, ions in contact)

# C=C(N)P(C)C.NC#CPO

| product | reaction energy (eV) | barrier (eV) |
|---|---|---|
| CP(C)C(C)(N)C(=C=N)PO | -1.47 ± 0.03 | 0.93 ± 0.04 |
| CP(C)C(C)(N)C(N)=C=PO | -1.54 ± 0.03 | 0.99 ± 0.03 |
| CP(C)C(N)CC(N)=C=PO | -1.39 ± 0.03 | 0.99 ± 0.04 |
| CP(C)C(N)CP(O)C#CN | -1.02 ± 0.03 | 2.92 ± 0.04 |

# CNC(F)N1CC1

| product | reaction energy (eV) | barrier (eV) |
|---|---|---|
| C/N=C/N1CC1.F | 0.51 ± 0.02 | 1.38 ± 0.02 |
| CN/C=N/CCF | -0.76 ± 0.02 | 2.52 ± 0.02 |

# C=CC(C)(CC)OC

| product | reaction energy (eV) | barrier (eV) |
|---|---|---|
| C/C=C(/C)CC.C=O | 0.38 ± 0.01 | 2.00 ± 0.02 |
| C/C=C(/C)OC.C=C | 1.01 ± 0.01 | 2.56 ± 0.01 |
| C=CC(=C)CC.CO | 0.61 ± 0.01 | 2.85 ± 0.01 |

# OP(O)ON1C=C=NNC1

| product | reaction energy (eV) | barrier (eV) |
|---|---|---|
| C1#[N+]NCN=C1.[O-]P(O)O | -1.00 ± 0.09 | 0.35 ± 0.03 |